Computed barriers for different R in [R]C=CCCl with cyanide (gas phase, electronic energies; relative to the pair in contact; products in contact; lowest routes found; ±0.6 kcal/mol)

R = propargyl: C#CC/C=C/CCl.[C-]#N → C#CCC(C#N)C=C.[Cl-]

barrier, reaction energy (kcal/mol)
R = acetoxy, 18, -32
R = propargyl, 18, -32
R = methoxymethyl, 19, -33
R = trimethylsilyl, 19, -41
R = methylsulfinyl, 22, -32
R = methylsulfonyl, 22, -32
R = isopropenyl, 23, -31